Calculated barriers (gas phase, electronic energies; ±0.5 kcal/mol)

reactant: O=[CH:1][O:2]C1=[N:3]CC1
product: C1C[NH:3]C1=[O:2].[O+]#[C-:1]
bonds: broken C1–O2, C1–H4; formed N3–H4
barrier: 32 kcal/mol

reactant: O=[CH:1][O:2][C:3]1=NC[CH2:4]1
product: C(N=[C:3]=[O:2])[CH3:4].[O+]#[C-:1]
bonds: broken C1–O2, C1–H5, C3–C4; formed C4–H5
barrier: 66 kcal/mol

reactant: C(=[O:1])[O:2][C:3]1=[N:4][CH2:5][CH2:6]1
product: C([OH:1])=[O:2].[C:3](#[N:4])[CH:6]=[CH2:5]
bonds: broken O2–C3, N4–C5, C6–H7; formed O1–H7
barrier: 74 kcal/mol